Calculated reactions (electronic energies, gas phase; relative to separate molecules; machine-learned potential)

S=C=C1CN=[C:1]=C1C(Cl)=[S:2]>>S=C=C1CN=[C:1]2C1=C(Cl)[S:2]2
formed C1–S2
barrier 0.26 ± 0.09 eV, ΔE = -1.33 ± 0.09 eV

S=[C:1]=C1C(C(Cl)=[S:4])=C=[N:3][CH2:2]1>>S=[C:1]1C2=[CH:2][NH:3][C]C2=C(Cl)[S:4]1
broken C2–H5; formed C1–S4, N3–H5
barrier 1.91 ± 0.09 eV, ΔE = -1.83 ± 0.09 eV

* * *

CN(S)[PH:3]C#N.ClC1C[O:1][NH:2]S1>>CN(S)[P:3](C#N)[O:1]CC(Cl)S[NH2:2]
broken O1–N2, P3–H4; formed O1–P3, N2–H4
barrier 1.66 ± 0.09 eV, ΔE = -2.86 ± 0.04 eV

CN(S)P[C:2]#[N:3].ClC1CO[NH:1]S1>>CN(S)P[C:2]([N:1]1OCC(Cl)S1)=[NH:3]
broken N1–H4; formed N1–C2, H4–N3
barrier 2.11 ± 0.04 eV, ΔE = -0.15 ± 0.04 eV

CN(S)P[C:2]#[N:3].Cl[CH:1]1CONS1>>CN(S)P[C:2]([C:1]1(Cl)CONS1)=[NH:3]
broken C1–H4; formed C1–C2, H4–N3
barrier 3.81 ± 0.04 eV, ΔE = -0.12 ± 0.04 eV

CN(S)P[C:2]#[N:3].ClC1SNO[CH2:1]1>>CN(S)P[C:2]([C@@H:1]1ONS[C@H]1Cl)=[NH:3]
broken C1–H4; formed C1–C2, H4–N3
barrier 4.12 ± 0.04 eV, ΔE = -0.37 ± 0.04 eV